[1,3] hydrogen shift, calculated (electronic energies, gas phase; closed-shell steps only; machine-learned potential, ±0.6 kcal/mol)

(reaction energy, barrier; kcal/mol)
C/C(=C(/N)S)C(C)CO>>C/C(=C(/[NH3+])[S-])C(C)CO  14  32
C=NN(C)C(C)(S)C(C)=N>>C=N[NH+](C)C(C)([S-])C(C)=N  19  33
C=NNC(=S)OC(C)(C)Cl>>C=N/N=C(/S)OC(C)(C)Cl  9  35
C[C@@]12CS[C@]1(F)[C@H]2C=O>>C[C@@]12CS[C@]1(F)/C2=C/O  18  71
NB1CCCC1(N)CCl>>NB1CCCC1([NH3+])[CH-]Cl  62  67
CC1=C(CN(C)CS)C1>>CC1=C(C[NH+](C)C[S-])C1  16  28